Loss of water: 25 computed examples (gas phase, no zero-point energy; products apart; closed-shell steps only; machine-learned potential, ±0.6 kcal/mol)

barrier, reaction energy in kcal/mol
CC(Cl)(CCO)OCN → C=CC(C)(Cl)OCN.O: 72, +16
C[C@@]1(O)C[C@]2(CO2)N1 → CC1=CC2(CO2)N1.O: 66, +26
C=CN/C(O)=C(\C)N → C=CN=C=C(C)N.O: 69, +29
CC1=CCC1(O)C(C)(C)N → CC1=CC=C1C(C)(C)N.O: 84, +50
CN[C@@H]1CO[C@@H](O)N=N1 → CNC1=NN=COC1.O: 58, -8
C#CC(CO)OP(=O)(O)O → C#CC1COP(=O)(O)O1.O: 55, +13
O=P(O)(O)OCC(O)O → O.O=CCOP(=O)(O)O: 52, +13
O=P(O)(O)OCC(O)CCO → C=CC(O)COP(=O)(O)O.O: 79, +14
COC[C@@H](F)[C@H](C)O → C=CC(F)COC.O: 74, +17
COC1(O)CN[SiH2]C1 → COC1=C[SiH2]NC1.O: 63, +12
CC[C@@]1(C)[C@H](N)CC[C@@]1(C)O → C=C1CC[C@@H](N)[C@]1(C)CC.O: 67, +14
C=CBN(C(C)=O)C(O)O → C=CBN(C=O)C(C)=O.O: 46, +7
CC(N)(C=O)CC(=O)O → CC(N)(C=O)C=C=O.O: 83, +40
C[C@@]1(F)C[C@]1(O)CN → CC1(F)C=C1CN.O: 81, +32
NCC(O)PCl → NC/C=P/Cl.O: 49, +10
COC(=O)C(O)COP(=O)(O)O → COC(=O)C1COP(=O)(O)O1.O: 60, +16
O=P(O)(O)OCC(O)O → O.O=P(O)(O)O/C=C\O: 77, +20
COC(=C=C(C)CF)C(C)O → C=CC(=C=C(C)CF)OC.O: 79, +13
CO[C@@H](N(N)N)[C@](C)(N)O → C=C(N)C(OC)N(N)N.O: 55, +16
O=P(O)(O)OCC(O)C(F)(F)F → O.O=P(O)(O)O/C=C/C(F)(F)F: 81, +17
CN(O)[C@@H](F)[C@H](O)P → C=N[C@@H](F)[C@H](O)P.O: 61, -22
CCC(O)(O)CC → CCC(=O)CC.O: 45, +7
CC1=N[C@@H](C)C[C@@H]1O → CC1=CCC(C)=N1.O: 71, +7
CCC(O)N(O)C=O → CCC(O)N=C=O.O: 82, -32
CC(=O)C(Cl)C(O)O → CC(=O)C(Cl)C=O.O: 44, +15